Calculated reactions, lowest barriers found (gas phase, no zero-point energy; reactants and products apart; closed-shell steps only)

Reactions of C=P.CC(Br)[Si](C)(C)C
→ CC(PCBr)[Si](C)(C)C: barrier 2.53 ± 0.09 eV; reaction energy -1.17 ± 0.03 eV
→ CPCC(Br)[Si](C)(C)C: barrier 3.07 ± 0.03 eV; reaction energy -1.20 ± 0.03 eV
→ C=PC(C)(Br)[Si](C)(C)C.[H][H]: barrier 3.32 ± 0.03 eV; reaction energy 0.33 ± 0.03 eV